Calculated reactions, lowest barriers found (gas phase, no zero-point energy; relative to separate molecules; machine-learned potential)

CCC(O)N=O.N=C=C(O)SF
→ CCC(O)N(O)C(=N)C(=O)SF: barrier 20.3 ± 0.8 kcal/mol   ΔE = -56.8 ± 0.8 kcal/mol
→ CC/C(O)=N/OC(O)(C=N)SF: barrier 30.1 ± 0.8 kcal/mol   ΔE = -53.0 ± 0.8 kcal/mol

* * *

CC1CCC(N=C=O)=C1C=S
→ CC1CCc2nc(=O)scc21: barrier 4.0 ± 0.8 kcal/mol   ΔE = -11.1 ± 0.8 kcal/mol
→ CC1CC/C(=N/C=O)C1=C=S: barrier 34.7 ± 0.8 kcal/mol   ΔE = 20.4 ± 0.8 kcal/mol
→ C[C@@H]1CCC2=NC(=O)[C@H]3S[C@]213: barrier 57.0 ± 2.2 kcal/mol   ΔE = 5.5 ± 0.8 kcal/mol
→ O=C/N=C1/CC[C@@H]2C[C@]12C=S: barrier 90.8 ± 0.9 kcal/mol   ΔE = 27.7 ± 0.8 kcal/mol
→ CC1=C(C=S)C(N=C=O)CC1: barrier 100.1 ± 2.7 kcal/mol   ΔE = 2.4 ± 0.8 kcal/mol
→ C=CC(C)C(=C=NC=O)C=S: barrier 109.6 ± 0.8 kcal/mol   ΔE = 48.5 ± 0.8 kcal/mol

* * *

C=CCC#CS.OCC1(Br)C=C1
→ OC[C@@]1(Br)C[C@H]1C/C=C/C#CS: barrier 23.9 ± 0.8 kcal/mol   ΔE = -48.4 ± 0.8 kcal/mol
→ C=CC/C(=C\S)OCC1(Br)C=C1: barrier 54.8 ± 0.8 kcal/mol   ΔE = -32.3 ± 0.8 kcal/mol